Addition: 10 computed examples (electronic energies, gas phase; relative to separate molecules; closed-shell steps only)

barrier, reaction energy in kJ/mol
C=C(C)c1ccncc1.S>>C=C(C)[C@@H]1C=CN=C[C@H]1S  278 ± 3  +63 ± 3
C=C/C=C\c1ccc(F)cc1.N>>NCC/C=C\c1ccc(F)cc1  216 ± 4  -43 ± 4
C=C/C=C/N(C)C.CNC>>C/C=C/C(N(C)C)N(C)C  251 ± 3  -61 ± 3
C#N.C=C/C=C/CCl>>N#CC/C=C\CCCl  152 ± 2  -104 ± 2
C=C/C=C/F.CC(=O)O>>CC(=O)OC(C)/C=C/F  153 ± 3  -60 ± 3
C=C/C=C/B(O)O.c1ccoc1>>C=C/C(=C/B(O)O)C1C=CCO1  258 ± 4  -12 ± 4
C#CC/C=C/C=C.CO>>C#CCCC(C=C)OC  241 ± 2  -59 ± 2
C=C/C=C/Oc1ccccc1.[SiH4]>>[SiH3]C/C=C/COc1ccccc1  228 ± 4  -108 ± 4
C#N.C/C=C\C(F)F>>CC(C=N)C=C(F)F  184 ± 2  -22 ± 2
Br.C=C(C)CCO>>CC(CBr)CCO  153 ± 2  -78 ± 2